Calculated reaction energies (gas phase, electronic energies; reactants and products apart; closed-shell steps only)

Start: NC(O)(CC1CC1)Oc1ccccc1
* NC(=O)CC1CC1.Oc1ccccc1, reaction energy -4.6 ± 1.0 kcal/mol
* N=C(CC1CC1)Oc1ccccc1.O, reaction energy 9.6 ± 1.0 kcal/mol  (loss of water)
* C=C(C)CC(N)(O)Oc1ccccc1, reaction energy -7.1 ± 1.0 kcal/mol
* CC1CC1.NC(=O)Oc1ccccc1, reaction energy -6.3 ± 1.0 kcal/mol

* * *

Start: COCCOP(OC)OC
* C=COC.COP(O)OC, reaction energy 8.1 ± 0.7 kcal/mol
* COCC=O.COPOC, reaction energy 38.7 ± 0.7 kcal/mol
* C=COP(OC)OC.CO, reaction energy 13.6 ± 0.7 kcal/mol  (loss of methanol)
* C.C=O.COCCOP=O, reaction energy 21.3 ± 0.7 kcal/mol
* C=O.COCCOPOC, reaction energy 41.7 ± 0.7 kcal/mol  (loss of formaldehyde)
* C1COC1.COP(O)OC, reaction energy 14.0 ± 0.7 kcal/mol

* * *

Start: O=C1CCCCN1S
* SOC1=NCCCC1, reaction energy 18.8 ± 0.6 kcal/mol  ([1,3] shift of a group)
* OC1=CCCCN1S, reaction energy 21.5 ± 0.6 kcal/mol  ([1,3] hydrogen shift)
* C=CCC/C(O)=N/S, reaction energy 23.1 ± 0.6 kcal/mol
* O=CCCC/C=N/S, reaction energy 25.9 ± 0.6 kcal/mol

* * *

Start: CC(N)(O)F
* CC(N)=O.F, reaction energy -1.2 ± 0.3 kcal/mol  (loss of hydrogen fluoride)
* CC(=N)O.F, reaction energy 9.4 ± 0.4 kcal/mol  (loss of hydrogen fluoride)
* CC(=O)F.N, reaction energy 4.2 ± 0.3 kcal/mol  (loss of ammonia)
* CC(=N)F.O, reaction energy 14.3 ± 0.3 kcal/mol  (loss of water)

* * *

Start: CC/N=C\S.COC1=CPC1
* CCN[C@@H](S)[C@@]1(OC)C=PC1, reaction energy -11.4 ± 0.8 kcal/mol  (addition)
* C/C=N/C(S)C1(OC)CPC1, reaction energy -18.3 ± 0.8 kcal/mol  (addition)
* CC/N=C\S[C@@H]1PC[C@H]1OC, reaction energy -19.3 ± 0.8 kcal/mol  (addition)

* * *

Start: N/C=C(\O)CN.N/C=C\Cl
* N=C[C@@](O)(CN)[C@H](N)CCl, reaction energy -18.5 ± 0.7 kcal/mol  (addition)

* * *

Start: C=CCC(N)(O)CCl
* C=CCC(=O)CCl.N, reaction energy 13.0 ± 0.6 kcal/mol  (loss of ammonia)
* C=CC.NC(=O)CCl, reaction energy 0.9 ± 0.6 kcal/mol  (loss of propene)
* C=CCC(N)(Cl)CO, reaction energy 3.0 ± 0.6 kcal/mol
* C=CC.N=C(O)CCl, reaction energy 13.0 ± 0.6 kcal/mol  (loss of propene)
* C=C/C=C(\N)CCl.O, reaction energy 11.7 ± 0.6 kcal/mol  (loss of water)
* C=CC.N/C(O)=C\Cl, reaction energy 24.1 ± 0.6 kcal/mol  (loss of propene)
* C[C@@H]1C[C@@](N)(CCl)O1, reaction energy 4.4 ± 0.6 kcal/mol
* C=CCC(=N)O.CCl, reaction energy 12.2 ± 0.6 kcal/mol  (loss of chloromethane)

* * *

Start: NC(O)(CCF)c1cccs1
* N.O=C(CCF)c1cccs1, reaction energy 6.3 ± 0.8 kcal/mol  (loss of ammonia)
* N=C(CCF)c1cccs1.O, reaction energy 10.7 ± 0.8 kcal/mol  (loss of water)
* N/C(=C/CF)c1cccs1.O, reaction energy 14.8 ± 0.8 kcal/mol  (loss of water)
* C=CC(N)(O)c1cccs1.F, reaction energy 16.1 ± 0.8 kcal/mol  (loss of hydrogen fluoride)
* CCF.NC(=O)c1cccs1, reaction energy -2.4 ± 0.8 kcal/mol
* C=CF.N/C(O)=C1/CC=CS1, reaction energy 43.8 ± 0.8 kcal/mol